Easiest reactions found, calculated (gas phase, no zero-point energy; relative to the pair in contact; products in contact; ±0.03 eV)

Start: O=C/C=C\c1ccco1.[N-]=[N+]=[N-]
  O=C[C@H]1[N-]N=N[C@H]1c1ccco1   Ea = 0.63 eV   ΔE -0.10 eV
  O=C/C=C\[C@]12[N-]N=N[C@H]1C=CO2   Ea = 1.14 eV   ΔE 0.34 eV

Start: O=C/C=C/CCl.[Br-]
  O=C/C=C/CBr.[Cl-]   Ea = 0.59 eV   ΔE 0.23 eV
  C=CC(Br)C=O.[Cl-]   Ea = 1.09 eV   ΔE 0.60 eV
  C=C=CC=O.Cl.[Br-]   Ea = 1.86 eV   ΔE 0.65 eV

Start: COc1ccc(/C=C/C=O)cc1.[OH-]
  COC1=C=C/C(=C/C=C\[O-])C=C1.O   Ea = 0.17 eV   ΔE 0.04 eV

Start: C=C(C)c1ccncc1.C=[N+]([O-])[O-]
  CC(CC[N+](=O)[O-])=C1C=C[N-]C=C1   Ea = 0.41 eV   ΔE -0.26 eV